Isomers by computed energy, kJ/mol (electronic energies, gas phase; best shapes found; ±2 kJ/mol)

C[SiH2]C1=CCC(C)C1 ≈ C[SiH2]C1=CC(C)CC1 < CC1C=C(C[SiH3])CC1 < C/[SiH]=C1/CCC(C)C1 ≈ C[C@@H]1CC[C@@]2(C[SiH2]2)C1
0, 0, 39, 101, 101

O=CC(=C=S)CO < OCC1=COC1=S < SC12OC=C1CO2
0, 100, 271

CNC1(Cl)COCO1 < C/N=C(\Cl)COCO < C/N=C(\Cl)OCOC
0, 20, 38

CCO/C(S)=C(\C)C#N < C=C(C=N)C(=S)OCC < CCOC(=S)C(C)=C=N
0, 26, 31

CC(C)OC(=O)CCO < CC(C)O/C(O)=C/CO < CC(C)O/C(O)=C\CO
0, 114, 124

CC[C@H](O)C(=O)C[C@H](C)OC < CC[C@@H](C=O)OC[C@H](C)OC < CO[C@@H](C)COC[C@@H](C)C=O
0, 79, 81